Loss of formic acid: 6 computed examples (gas phase, electronic energies; closed-shell steps only; from a machine-learned potential)

(barrier; kJ/mol)
CCCN(C)OC=O>>CC/C=N\C.O=CO  174 ± 2
C#CCC(C)(OC=O)C(C)=N>>C#C/C=C(/C)C(C)=N.O=CO  203 ± 3
CCCN(C)OC=O>>CC/C=N/C.O=CO  179 ± 2
C[SiH2]C(=C=C(C)P)C(=O)O>>C[SiH2]C#CC(C)=P.O=CO  275 ± 3
CCCN(C)OC=O>>C=NCCC.O=CO  170 ± 2
CC[C@@H](C)O[C@H](O)OC>>CCC(C)OC.O=CO  315 ± 2